Calculated relative energies of isomers, kJ/mol (gas phase, no zero-point energy; best shapes found; ±2 kJ/mol)

| isomer | energy |
|---|---|
| Cc1cncc(Br)n1 | 0 |
| CC#C/N=C\C(=N)Br | 248 |
| CC1=C=NC=C(Br)N1 | 273 |
| C[C@@H]1N=C(Br)[C@H]2N=C21 | 291 |
| CC1=NC(Br)C=N[C]1 | 300 |